Ring closure (ring of 4), calculated barrier and reaction energy (gas phase, no zero-point energy; ±0.6 kcal/mol)

(barrier, reaction energy; kcal/mol)
- O=C(Cl)C1=C(F)N=CC1=O → O=C1C=NC2(F)OC(Cl)=C12: 49.6, +38.2
- C=C=C(F)C(C)=C=S → C=C1C(=S)C(C)=C1F: 17.3, -21.7
- C=C(N)C(S)=C(N)N → NC1=C(S)C(N)(N)C1: 41.0, +12.1
- CCC(CC)C(=C=N)N=C=O → CCC(CC)C1=NC(=O)C1=N: 35.3, +2.9
- C=C(C)/C=C/Br → CC1=CC(Br)C1: 40.9, +6.6
- C=C=C(C)N=C(C)C → C=C1C(C)=NC1(C)C: 33.0, -11.4